Reactions found by calculation (gas phase, no zero-point energy; products apart; ±0.4 kcal/mol)

CC/[C:2](C)=C(O)/C=C\[CH3:1]>>CC[CH:2](C)/C(O)=C\C=[CH2:1]
broken C1–H3; formed C2–H3
barrier 40.0 kcal/mol; reaction energy -0.9 kcal/mol

C/C=[CH:1]\[C:2](=C(/C)CC)[OH:3]>>CC=[C:1]=[C:2]=C(C)CC.[OH2:3]
broken C1–H4, C2–O3; formed O3–H4
barrier 89.4 kcal/mol; reaction energy 32.7 kcal/mol